Reactions found by calculation (gas phase, no zero-point energy; relative to separate molecules; closed-shell steps only)

C[C:1]1=NCO[C:2]1=O.P1SSC(=[CH2:3])[CH2:4]1>>C/[C:1](=N\CO[CH:2]=O)[CH2:3]C1=[CH:4]PSS1
broken C1–C2, C4–H5; formed C1–C3, C2–H5
activation energy 387 ± 9 kJ/mol, ΔE 28 ± 4 kJ/mol